Computed reactions, easiest found (gas phase, electronic energies; products apart; closed-shell steps only; machine-learned potential, ±0.7 kcal/mol)

Start: CC1=C(Br)C[C@H](C)O[C@H]1C
- C=C/C(C)=C(/Br)CC(C)O: ΔE = 12.5 kcal/mol, activation energy 71.7 kcal/mol
- C=CC/C(Br)=C(/C)C(C)O: ΔE = 18.3 kcal/mol, activation energy 73.8 kcal/mol
- C=CO[C@@H](C)[C@@H](C)C(=C)Br: ΔE = 25.4 kcal/mol, activation energy 75.1 kcal/mol
- C/C=C\C(Br)=C(\C)C(C)O: ΔE = 14.9 kcal/mol, activation energy 76.0 kcal/mol
- Br.CC1=C=C[C@H](C)O[C@H]1C: ΔE = 60.9 kcal/mol, activation energy 76.5 kcal/mol
- CC1=C(CBr)[C@H](C)O[C@H]1C: ΔE = 0.6 kcal/mol, activation energy 81.1 kcal/mol